Calculated reactions and barriers (gas phase, no zero-point energy; relative to separate molecules; ±0.9 kcal/mol)

reactant: CP(C)[CH:1]=[C:2]=O.c1c[cH:4]cn[cH:3]1
product: CP(C)[C@@H:1]1[C:2](=O)[C@H:4]2C=C[C@@H:3]1N=C2
bonds: formed C1-C3, C2-C4
barrier: 38.8 kcal/mol
reaction energy: -4.3 kcal/mol

reactant: CP(C)[CH:1]=[C:2]=O.c1c[cH:4]cn[cH:3]1
product: CP(C)[C@H:1]1[C:2](=O)[C@@H:3]2C=C[C@H:4]1C=N2
bonds: formed C1-C4, C2-C3
barrier: 43.4 kcal/mol
reaction energy: -3.8 kcal/mol

reactant: CP(C)[CH:1]=[C:2]=O.c1c[cH:4]cc[n:3]1
product: CP(C)[CH:1]1[C:2](=O)[N:3]2C=C[CH:4]1C=C2
bonds: formed C1-C4, C2-N3
barrier: 49.7 kcal/mol
reaction energy: 12.6 kcal/mol

reactant: CP(C)[CH:1]=C=O.c1c[cH:3]nc[cH:2]1
product: CP(C)[C:1](=C=O)[CH:3]1C=C[CH2:2]C=N1
bonds: broken C1-H4; formed C1-C3, H4-C2
barrier: 51.5 kcal/mol
reaction energy: 9.6 kcal/mol

reactant: CP(C)[CH:1]=[C:2]=O.c1c[cH:3]ccn1
product: CP(C)[CH2:1][C:2](=O)[c:3]1ccncc1
bonds: broken C3-H4; formed C1-H4, C2-C3
barrier: 59.4 kcal/mol
reaction energy: -23.5 kcal/mol